Loss of chloride: 4 computed examples (gas phase, electronic energies; relative to separate molecules; products in contact; machine-learned potential)

(barrier, reaction energy; kcal/mol)
C[C@@]12OC[C@@H](O1)[C@H](Cl)O2 → CC1=[O+]C(C=O)CO1.[Cl-]: 28.7 ± 0.6, 24.0 ± 0.7
C=CC1(Cl)CN1.OC/N=C(\O)P → C=CC1=NC1.OC/[NH+]=C(\O)P.[Cl-]: 24.2 ± 0.9, -5.1 ± 0.8
CC(C)(CCCN)SCl → CC1(C)CCC(N)[SH+]1.[Cl-]: 45.7 ± 0.7, 16.0 ± 0.6
OC1(Cl)CN=C(Br)OOO1 → O=[O+]/C(Br)=N\CC(=O)O.[Cl-]: 26.0 ± 2.1, 9.6 ± 2.1